Partners for N#CCC1=CC(=O)C=CC1=O: lowest calculated barriers found (gas phase, no zero-point energy; relative to separate molecules; products in contact)

| partner | products | barrier (kcal/mol) | reaction energy (kcal/mol) |
|---|---|---|---|
| formonitrile oxide | N#CC[C@]12ON=C[C@H]1C(=O)C=CC2=O | 10.6 ± 1.0 | -36.9 ± 1.0 |
| ammonia | N#CCC1=CC(=O)C=CC1(N)O | 33.1 ± 0.9 | -3.8 ± 0.8 |
| hydrazoic acid | N#CC[C@]12N=NN[C@H]1C(=O)C=CC2=O | 17.8 ± 1.0 | -16.7 ± 1.0 |
| hydrogen sulfide | N#CCC1=CC(=O)C=CC1=[OH+].[SH-] | 36.0 ± 2.2 | 32.8 ± 2.2 |
| hydrogen cyanide | N#C/C=C1/C(=O)C=CC(=O)C1C=N | 35.3 ± 0.9 | -3.8 ± 0.9 |
| 1,3-butadiene | N#CC[C@]12CC=CC[C@H]1C(=O)C=CC2=O | 16.7 ± 1.1 | -40.1 ± 1.1 |